Calculated relative energies of isomers, kJ/mol (gas phase, no zero-point energy; best shapes found; from a machine-learned potential, ±1.5 kJ/mol)

C#CCSC < CSC1=CC1 < CSC1C=C1 < C=C[C]SC < C=[S+]/[C-]=C\C
0, 61, 79, 108, 140

CC/C(C=O)=N/N < N/N=C/CCC=O < N/N=C1/CCC1O < NNC1=CCC1O
0, 16, 71, 113